Calculated reactions and barriers (gas phase, electronic energies; products apart; closed-shell steps only)

CO[C@@:1]1([Cl:2])[C@H](C)P[CH2:3]1>>CO[C:1]1=[CH:3]PC1C.[ClH:2]
broken C1-Cl2, C3-H4; formed Cl2-H4
activation energy 156 ± 2 kJ/mol, energy change +74 ± 2 kJ/mol

CO[C@]1(Cl)C[PH:1][C@H:2]1[CH3:3]>>COC(Cl)(C[PH2:1])[CH:2]=[CH2:3]
broken P1-C2, C3-H4; formed P1-H4
activation energy 245 ± 9 kJ/mol, energy change +47 ± 2 kJ/mol

CO[C@:1]1(Cl)[CH2:2][PH:3][C@H:4]1C>>CO/[C:1](Cl)=[CH:4]/C.[CH2:2]=[PH:3]
broken C1-C2, P3-C4
activation energy 281 ± 9 kJ/mol, energy change +150 ± 2 kJ/mol

C[C@H]1[C@:2](Cl)([O:1]C)[CH2:3][PH:4]1>>CC([C:2](Cl)=[CH2:3])[PH:4][O:1]C
broken O1-C2, C3-P4; formed O1-P4
activation energy 304 ± 2 kJ/mol, energy change -16 ± 2 kJ/mol

C[O:1][C@:2]1(Cl)CP[C@H:3]1C>>C[C:3]1=[C:2](Cl)CP1.C[OH:1]
broken O1-C2, C3-H4; formed O1-H4
activation energy 318 ± 2 kJ/mol, energy change +77 ± 2 kJ/mol

CCCC(=[O:1])[O:2][C:3](C)=[NH:4]>>CCCC([OH:1])=[O:2].C[C:3]#[N:4]
broken O2-C3, N4-H5; formed O1-H5
activation energy 95 ± 3 kJ/mol, energy change +2 ± 3 kJ/mol

CC[CH2:1][C:2](=O)[O:3]C(C)=[NH:4]>>CC(=[O:3])[NH2:4].CC[CH:1]=[C:2]=O
broken C1-H5, C2-O3; formed N4-H5
activation energy 262 ± 3 kJ/mol, energy change +83 ± 3 kJ/mol

CC[CH2:1]C(OC(C)=N)=[O:2]>>CC/[CH:1]=C(/OC(C)=N)[OH:2]
broken C1-H3; formed O2-H3
activation energy 328 ± 3 kJ/mol, energy change +79 ± 3 kJ/mol

CC(=N)O[C:2](CC[CH3:1])=[O:3]>>CC(=N)O[C:2]1([OH:3])CC[CH2:1]1
broken C1-H4; formed C1-C2, O3-H4
activation energy 399 ± 3 kJ/mol, energy change +100 ± 3 kJ/mol

C/C=[C:1]1\N=C[NH:4][CH:3](C)[CH2:2]1>>CC=[C:1]=NC=[NH:4].C[CH:3]=[CH2:2]
broken C1-C2, C3-N4
activation energy 315 ± 3 kJ/mol, energy change +233 ± 3 kJ/mol

C/C=C1\N=C[NH:3][CH:2](C)[CH2:1]1>>C\C=C(/N=C\[N:3]=[CH:2]\C)[CH3:1]
broken C1-C2, N3-H4; formed C1-H4
activation energy 435 ± 3 kJ/mol, energy change +96 ± 3 kJ/mol